Lowest calculated barriers found (gas phase, electronic energies; relative to separate molecules; products apart, ions in contact; closed-shell steps only)

reaction, barrier, reaction energy (kcal/mol)
C=C/C(N)=C(/C)BP>>CC1(P)BCC=C1N,15.9 ± 0.7,-5.6 ± 0.6
C=C/C(N)=C(/C)BP>>C=CC(=[NH2+])C(C)[BH-]=P,51.4 ± 0.6,+20.1 ± 0.6
C=C/C(N)=C(/C)BP>>CC1=C(N)C(C)PB1,54.8 ± 2.1,-23.5 ± 0.6
C=C/C(N)=C(/C)BP>>CC1=C(N)CCPB1,71.4 ± 0.6,-22.1 ± 0.6
CCC(=N\C)/C(OC)=C(\C)S>>CCC(=N\C)/C(O)=C(\C)SC,53.9 ± 2.1,-13.2 ± 0.8
CCC(=N\C)/C(OC)=C(\C)S>>CC/C(NC)=C(\OC)C(C)=S,56.5 ± 0.8,-4.1 ± 0.8
CCC(=N\C)/C(OC)=C(\C)S>>C.CC/C(=N\C)C(=C=S)OC,104.5 ± 0.8,+27.1 ± 0.8
CCc1ccc[nH]1.c1c[nH]cn1>>CCC1=[NH+]CC=C1.c1c[n-]cn1,38.8 ± 0.8,+35.4 ± 0.8
CCc1ccc[nH]1.c1c[nH]cn1>>CCC1=CC[C@@H]([C@@H]2C=NC=N2)N1,43.2 ± 0.8,+12.0 ± 0.8
CCc1ccc[nH]1.c1c[nH]cn1>>CC[C@@H]1NC=C[C@H]1[C@H]1C=NC=N1,44.4 ± 0.8,+14.7 ± 0.8
CCc1ccc[nH]1.c1c[nH]cn1>>CCC1(n2ccnc2)CC=CN1,50.8 ± 0.8,+2.2 ± 0.8
CCc1ccc[nH]1.c1c[nH]cn1>>CCC1=NC=C[C@@H]1[C@H]1CNC=N1,52.1 ± 0.8,+10.1 ± 0.8
CCc1ccc[nH]1.c1c[nH]cn1>>CCC1=C[C@@H]([C@H]2CN=CN2)C=N1,52.4 ± 0.8,+11.2 ± 0.8
CCc1ccc[nH]1.c1c[nH]cn1>>C/C=C1/NC=C[C@@H]1[C@@H]1CN=CN1,55.6 ± 0.8,+15.6 ± 0.8
CCc1ccc[nH]1.c1c[nH]cn1>>CCC1(c2c[nH]cn2)C=CCN1,61.2 ± 0.8,+1.4 ± 0.8
CC(=O)c1ccc[nH]1.S>>CC(=O)[C@@H]1C=C[C@@H](S)N1,44.7 ± 0.6,+13.5 ± 0.6
CC(=O)c1ccc[nH]1.S>>CC(=O)C1(S)CC=CN1,45.8 ± 0.6,+11.5 ± 0.6
CC(=O)c1ccc[nH]1.S>>CC(=O)C1=CCC(S)N1,47.0 ± 0.6,+6.9 ± 0.6
CC(=O)c1ccc[nH]1.S>>CC(=O)C1=CC(S)CN1,48.7 ± 0.7,+7.7 ± 0.6
CC(=O)c1ccc[nH]1.S>>CC(=O)[C@@H]1NC=C[C@H]1S,48.9 ± 0.6,+10.8 ± 0.6
Br.C#CCc1ccc[nH]1>>C#CCC1(Br)CC=CN1,13.9 ± 0.6,0.0 ± 0.7
Br.C#CCc1ccc[nH]1>>C#CCC1=CCC(Br)N1,20.1 ± 0.6,-1.2 ± 0.6
Br.C#CCc1ccc[nH]1>>C#CC[C@@H]1NC=C[C@H]1Br,21.5 ± 0.6,+1.8 ± 0.6
Br.C#CCc1ccc[nH]1>>C=C(Br)Cc1ccc[nH]1,35.9 ± 0.6,-33.2 ± 0.6
Br.C#CCc1ccc[nH]1>>Br/C=C/Cc1ccc[nH]1,42.6 ± 0.6,-31.4 ± 0.6
CN1CNSC1.FC(F)C1=CO1>>CN1CNS[C@@H]1[C@H]1[OH+][C-]1C(F)F,47.4 ± 0.9,-18.0 ± 0.8
C=CO.FC(F)(F)Oc1ccc[nH]1>>O=CCC1CC=C(OC(F)(F)F)N1,37.0 ± 0.9,-11.3 ± 0.9
C=CO.FC(F)(F)Oc1ccc[nH]1>>O/C=C\[C@@H]1C=C[C@@H](OC(F)(F)F)N1,56.2 ± 0.9,-8.7 ± 0.9
COC(=O)c1ccc[nH]1.O=[N+]([O-])O>>COC(=O)C1=C[C@@H]2ON(O)O[C@@H]2N1,40.3 ± 0.9,+14.6 ± 0.9
COC(=O)c1ccc[nH]1.O=[N+]([O-])O>>COC1(c2ccc[nH]2)OON(O)O1,71.9 ± 0.9,+68.2 ± 0.9
COC(=O)c1ccc[nH]1.O=[N+]([O-])O>>CO[N+]([O-])(O)OC(=O)c1ccc[nH]1,83.1 ± 0.9,+45.6 ± 0.9